Isomers by computed energy, eV (gas phase, electronic energies; best shapes found)

| isomer | energy |
|---|---|
| C=CCC(C=S)C/C=C/CN | 0.00 |
| C=CC/C=C\SC(C=C)CN | 0.05 ± 0.03 |
| C=CCC(C=S)C/C=C\CN | 0.07 ± 0.03 |

| isomer | energy |
|---|---|
| CC(C)(C)C1CC=CSC1 | 0.00 |
| C=CCS/C=C/C(C)(C)C | 0.90 ± 0.03 |
| C=CCC(C=S)C(C)(C)C | 0.94 ± 0.03 |
| C=CCSCC1CC1(C)C | 1.21 ± 0.03 |

| isomer | energy |
|---|---|
| CCC(=O)C(C)N=O | 0.00 |
| CC/C(=C\N=O)OC | 0.59 ± 0.03 |
| CCC1(OC)C=NO1 | 0.62 ± 0.02 |

| isomer | energy |
|---|---|
| C[C@@H]1SSC[C@@H](N)OC1=S | 0.00 |
| CSC(SCC=O)C(N)=S | 0.07 ± 0.03 |
| CS[C@@H]1SC[C@@H](N)OC1=S | 0.14 ± 0.03 |
| CSC(S/C=C/N)C(=O)S | 0.40 ± 0.03 |
| CSC(S/C=C\N)C(O)=S | 0.41 ± 0.03 |
| CSC(SCC=N)C(O)=S | 0.54 ± 0.03 |
| CS[C@@H]1SC[C@H]2N[C@]1(S)O2 | 1.04 ± 0.03 |

| isomer | energy |
|---|---|
| NC1=NOC(=O)C1Br | 0.00 |
| Nc1[nH]oc(=O)c1Br | 0.13 ± 0.02 |
| Nc1noc(O)c1Br | 0.26 ± 0.02 |
| N/C(=N/O)C(Br)=C=O | 1.23 ± 0.02 |
| N=C(NO)C(Br)=C=O | 1.57 ± 0.02 |
| N/C(N=O)=C(\Br)C=O | 1.58 ± 0.02 |

| isomer | energy |
|---|---|
| CC[C@@H]1N=C(N)[C@@H](P)O1 | 0.00 |
| CCC(O)/N=C(/N)C=P | 0.54 ± 0.03 |
| C/C=C/N=C(/N)C(O)P | 0.72 ± 0.03 |
| CC/C=N\C(N)C(=O)P | 0.72 ± 0.03 |
| CCC(N=C=N)OCP | 1.01 ± 0.03 |

| isomer | energy |
|---|---|
| CC(=O)NCC(=O)Oc1ccccc1 | 0.00 |
| CC1=NCC(O)(Oc2ccccc2)O1 | 0.71 ± 0.04 |
| C=C1NCC(O)(Oc2ccccc2)O1 | 1.39 ± 0.04 |

| isomer | energy |
|---|---|
| OC1C=C(CF)OC1 | 0.00 |
| OC1CO/C(=C\F)C1 | 0.22 ± 0.02 |
| OCC(O)C=C=CF | 1.25 ± 0.02 |

| isomer | energy |
|---|---|
| C=C(C)CC=C=CC=C=O | 0.00 |
| CC1CC=C=C(C=C=O)C1 | 0.16 ± 0.02 |
| C[C@@H]1CC=C2/C(=C/C=O)[C@H]21 | 0.87 ± 0.02 |

| isomer | energy |
|---|---|
| N#CCC[C@@H]1C=C[C@H](CF)S1 | 0.00 |
| N#CCC(C=S)C/C=C/CF | 0.87 ± 0.03 |
| C=CC(CF)S/C=C/CC#N | 1.01 ± 0.03 |
| N#CC/C=C/SC/C=C\CF | 1.07 ± 0.03 |